[1,4] shift of a group, calculated (gas phase, electronic energies; closed-shell steps only; machine-learned potential)

(barrier, reaction energy; kJ/mol)
[N-]=[N+]=CCBr>>C=C/N=N\Br  107 ± 1  42 ± 1
[N-]=[N+]=CC[SiH3]>>C=C/N=N\[SiH3]  155 ± 2  33 ± 1
[N-]=[N+]=CCS>>C=C/N=N\S  159 ± 1  42 ± 1
C[Si](C)(C)CC=[N+]=[N-]>>C=C/N=N\[Si](C)(C)C  171 ± 9  26 ± 2
C=N/C(=C/N=O)OC>>C=N/C([O-])=C/[N+](C)=O  180 ± 3  -101 ± 2
[N-]=[N+]=CCB(O)O>>C=C/N=N\B(O)O  180 ± 9  8 ± 2
CS(=O)(=O)CC=[N+]=[N-]>>C=C/N=N\S(C)(=O)=O  195 ± 9  57 ± 2
CP(C)CC=[N+]=[N-]>>C=C/N=N\P(C)C  201 ± 3  33 ± 2
CC(=[N+]=[N-])S(C)=O>>C/N=N\C(C)=S=O  212 ± 2  26 ± 2
CC(=O)CC(C)=[N+]=[N-]>>C=C(C)/N=N\C(C)=O  216 ± 9  40 ± 2
CC(=[N+]=[N-])S(C)(=O)=O>>CN=[N+]=C(C)S(=O)[O-]  295 ± 3  145 ± 2
C=C=C1OC(C)(C)C(C)(C)O1>>C=C(C)[C-]1OC(C)(C)C(C)=[O+]1  408 ± 2  92 ± 9